Computed reactions, easiest found (gas phase, electronic energies; relative to separate molecules; closed-shell steps only; machine-learned potential, ±0.8 kcal/mol)

C=C(N)CF.CC1(CN)CS1

| product | barrier (kcal/mol) | reaction energy (kcal/mol) |
|---|---|---|
| C[C@@]1(CNC[C@H](N)CF)CS1 | 57.2 | -12.7 |